Computed activation energies (gas phase, electronic energies)

Start: C/C=C1/OCSC1Cl

| product | barrier (kcal/mol) | kind |
|---|---|---|
| C=CC1=CSCO1.Cl | 39 ± 1 | loss of hydrogen chloride |
| CC(Cl)C1=CSCO1 | 39 ± 2 | [1,3] shift of a group |
| CC/C(=C\Cl)OC=S | 70 ± 2 |  |
| CC=C=C(Cl)SCO | 91 ± 1 |  |